Computed reactions and their energies (gas phase, no zero-point energy; reactants and products apart; ±3 kJ/mol)

# NC/C=C(\N)CF

| product | reaction energy (kJ/mol) | kind |
|---|---|---|
| C=CC(=N)CF.N | 56 | loss of ammonia |
| C=C/C(N)=C\F.N | 74 | loss of ammonia |
| C=C(N)/C=C\N.F | 20 | loss of hydrogen fluoride |
| NC/C=C(\[NH3+])[CH-]F | 249 | [1,3] hydrogen shift |


# CCC1C=CCC1.O=CO

| product | reaction energy (kJ/mol) | kind |
|---|---|---|
| CC[C@@H]1CC[C@H](OC=O)C1 | -66 | addition |
| CCC1=CC(C(O)O)CC1 | -28 | addition |
| CC[C@@H]1CC=C[C@@H]1C(O)O | -13 | addition |
| CC[C@@H]1CC=C[C@H]1C(O)O | -9 | addition |
| CC[C@@H]1CCC[C@@H]1OC=O | -65 | addition |
| CC[C@@H]1CCC[C@@H]1C(=O)O | -117 | addition |


# C[C@@H]1CC(=C=CCl)[C@@]1(C)O

| product | reaction energy (kJ/mol) | kind |
|---|---|---|
| CC(=O)C(C)CC#CCCl | -65 |  |
| C=CC(C)(O)C(=C)/C=C\Cl | -46 |  |
| C=CC(C)(O)C(=C)/C=C/Cl | -53 |  |
| CC1=C(C)C(=C=CCl)C1.O | 53 | loss of water |
| CCCC(=C=CCl)C(C)=O | -73 |  |


# CC1NCP(C)N=C1Cl

| product | reaction energy (kJ/mol) | kind |
|---|---|---|
| CC1=C=NP(C)CN1.Cl | 206 | loss of hydrogen chloride |
| CC1C2=NP(C)CN21.Cl | 221 | loss of hydrogen chloride |
| C=NC(C)/C(Cl)=N\PC | 93 |  |
| C=PCNC(C)C(=N)Cl | 131 |  |
| C=C/C(Cl)=N\P(C)CN | 67 |  |
| C=P1(C)N=C(Cl)C(C)N1 | 23 | [1,2] shift of a group |
| C=N[C@@H](C)[C@@H](Cl)/N=P/C | 117 |  |